Calculated reactions, lowest barriers found (gas phase, electronic energies; products apart; from a machine-learned potential)

{"reactant": "N/C=C1/OCCCC1(N)O", "reactions_kj_mol": [{"product": "N.N/C=C1/OCCCC1=O", "barrier": 150, "reaction_energy": 8, "error": 3, "type": "loss of ammonia"}, {"product": "N/C=[C-]/[OH+]CCCC(N)=O", "barrier": 292, "reaction_energy": 265, "error": 3}]}

* * *

{"reactant": "S=C1CC2CN=C1O2", "reactions_kj_mol": [{"product": "O=C1N=CCCC1=S", "barrier": 180, "reaction_energy": -248, "error": 9}, {"product": "SC1=C2N=CC(C1)O2", "barrier": 263, "reaction_energy": 55, "error": 3, "type": "[1,5] hydrogen shift"}, {"product": "SC1=CC2CN=C1O2", "barrier": 304, "reaction_energy": 75, "error": 2, "type": "[1,3] hydrogen shift"}]}